Calculated reactions, lowest barriers found (gas phase, no zero-point energy; reactants and products apart; closed-shell steps only)

C=C[C-]1[S+]2OC12C.FC1=C=NNC1

| product | reaction energy (eV) | barrier (eV) |
|---|---|---|
| CC12O[S+]1/C2=C\CC1=C(F)CN[N-]1 | -1.90 ± 0.10 | 0.15 ± 0.10 |
| C=C[C@@]1([C@]2(F)C=NNC2)SOC1=C | -3.30 ± 0.04 | 0.41 ± 0.04 |
| CC12O[S+]1[C-]2[C@@H]1C[C@@]2(F)CNN=C12 | -2.84 ± 0.04 | 0.47 ± 0.04 |
| C=CC1=[S+]OC1(C)C1=C(F)CN[N-]1 | -1.85 ± 0.10 | 0.51 ± 0.10 |

---

C=C(CC)C(F)F

| product | reaction energy (eV) | barrier (eV) |
|---|---|---|
| CC/C(=C\F)CF | 0.33 ± 0.02 | 3.00 ± 0.02 |
| CC[C@@]1(F)C[C@H]1F | 0.69 ± 0.02 | 3.29 ± 0.02 |
| C[C@@H]1C[C@@H]1C(F)F | 0.24 ± 0.02 | 3.49 ± 0.09 |
| C/C=C(/C)C(F)F | -0.07 ± 0.02 | 3.56 ± 0.02 |
| CC1(C(F)F)CC1 | 0.14 ± 0.02 | 3.65 ± 0.09 |
| CCC(C)=C(F)F | 0.11 ± 0.02 | 3.91 ± 0.02 |

---

CBC1(C)C=C1Br

| product | reaction energy (eV) | barrier (eV) |
|---|---|---|
| CBC(C)=C=CBr | -1.09 ± 0.02 | 1.46 ± 0.09 |
| CB1[C@@H]2[C@@H](Br)[C@]12C | -1.39 ± 0.02 | 1.58 ± 0.02 |

---

C/C=N\C(F)=C(/F)Br

| product | reaction energy (eV) | barrier (eV) |
|---|---|---|
| C=C/N=C(/F)C(F)Br | -0.32 ± 0.02 | 1.63 ± 0.02 |
| C=CN=C=C(F)Br.F | 1.18 ± 0.02 | 3.03 ± 0.02 |

---

C=C[C@@](CC)(C1CC1)[C@H](O)F

| product | reaction energy (eV) | barrier (eV) |
|---|---|---|
| C/C=C(\CC)C1CC1.O=CF | 0.20 ± 0.03 | 1.70 ± 0.03 |
| C/C=C(/CC)C1CC1.O=CF | 0.21 ± 0.03 | 1.96 ± 0.03 |
| C=CC(C=O)(CC)C1CC1.F | 0.43 ± 0.03 | 1.98 ± 0.03 |
| C=CC[C@@](C=C)(CC)[C@H](O)F | -0.37 ± 0.03 | 3.04 ± 0.09 |
| C=C[C@@](CC)(C(=C)C)[C@H](O)F | -0.31 ± 0.03 | 3.08 ± 0.09 |

---

COC(O)=C=CC(C)=N

| product | reaction energy (eV) | barrier (eV) |
|---|---|---|
| COC(=O)/C=C/C(C)=N | -1.91 ± 0.03 | 1.62 ± 0.03 |
| CC(=N)C=C=C=O.CO | 0.58 ± 0.03 | 2.02 ± 0.03 |
| C#CC(O)OC.C=C=N | 1.66 ± 0.03 | 3.39 ± 0.03 |
| COC1(O)C=CC(C)=N1 | -1.42 ± 0.03 | 4.41 ± 0.03 |